Calculated reaction energies (gas phase, no zero-point energy; reactants and products apart; closed-shell steps only; ±0.6 kcal/mol)

reaction, reaction energy (kcal/mol)
CBC.COCOCN>>C[BH2-][O+](C)C(C)OCN,-4.2
CBC.COCOC[SiH3]>>COCOC([SiH3])B(C)C.[H][H],-1.1
CBC.COCOCCO>>C=[O+][BH-](C)C.COCOC,13.6